Calculated barriers (gas phase, no zero-point energy; relative to separate molecules; from a machine-learned potential)

**C=C/C=N/C.CNOC(C)=O**

| product | barrier (kJ/mol) |
|---|---|
| CN/C=C\CCC(=O)ONC | 149 ± 3 |
| CNOC1(C)CC=CN(C)O1 | 202 ± 3 |
| C=C(ONC)OC(C)/C=N/C | 211 ± 3 |
| CN/C=C\CCNOC(C)=O | 216 ± 3 |
| C/N=C/C(C)N(C)OC(C)=O | 230 ± 3 |
| C/N=C/C(C)CC(=O)ONC | 357 ± 3 |

* * *

**C=C(S)C(NC)N(C)CO**

| product | barrier (kJ/mol) |
|---|---|
| C=C(S)C(NC)NC.C=O | 192 ± 3 |
| C/N=C/O.CN/C=C(/C)S | 248 ± 3 |
| CNC(C(C)=S)N(C)CO | 267 ± 3 |
| CN[C@H]1N(C)CO[C@@]1(C)S | 325 ± 3 |
| C=C=C(NC)N(C)CO.S | 398 ± 3 |

* * *

**PC(S)/C=C\Br**

| product | barrier (kJ/mol) |
|---|---|
| Br/C=C\C1[PH3]S1 | 189 ± 2 |
| P=C/C=C\Br.S | 230 ± 2 |

* * *

**C[SiH2]C=C=N.O=C=CNS**

| product | barrier (kJ/mol) |
|---|---|
| C[SiH2]C=C=N/C(O)=C/NS | 113 ± 3 |

* * *

**C=COC1NS1**

| product | barrier (kJ/mol) |
|---|---|
| C=CO/C=[NH+]/[S-] | 81 ± 2 |
| N=CSCC=O | 156 ± 2 |
| C=COC(=N)S | 211 ± 9 |
| C=CSNC=O | 234 ± 2 |

* * *

**C=C/C(C)=C(\C)C1=NCC1**

| product | barrier (kJ/mol) |
|---|---|
| C=C/C(C)=C(\C)C(=C)N=C | 162 ± 3 |
| C=C.C=C/C(C)=C(\C)C#N | 241 ± 9 |
| C=CC(C)/C(C)=C1/CC=N1 | 355 ± 3 |